Calculated reactions, lowest barriers found (electronic energies, gas phase; products apart; closed-shell steps only)

{
  "reactant": "C=CCN(C)N=O",
  "reactions_kj_mol": [
    {
      "product": "C=CCO/N=N/C",
      "barrier": 215,
      "reaction_energy": 28,
      "error": 2,
      "type": "[3,3] sigmatropic shift"
    },
    {
      "product": "C=CCO/N=N\\C",
      "barrier": 227,
      "reaction_energy": 30,
      "error": 2,
      "type": "[3,3] sigmatropic shift"
    },
    {
      "product": "C=C/C=N/C.N=O",
      "barrier": 241,
      "reaction_energy": 115,
      "error": 9
    },
    {
      "product": "CN1CC1CN=O",
      "barrier": 273,
      "reaction_energy": 83,
      "error": 9
    }
  ]
}


{
  "reactant": "CN(Cc1ccccc1)N=O",
  "reactions_kj_mol": [
    {
      "product": "C/N=C\\c1ccccc1.N=O",
      "barrier": 260,
      "reaction_energy": 143,
      "error": 9
    },
    {
      "product": "C=NCc1ccccc1.N=O",
      "barrier": 262,
      "reaction_energy": 150,
      "error": 9
    },
    {
      "product": "C=C1C=CC=CC1.C=NN=O",
      "barrier": 336,
      "reaction_energy": 265,
      "error": 3
    }
  ]
}


{
  "reactant": "CC(=O)CCN(C)N=O",
  "reactions_kj_mol": [
    {
      "product": "C=NCCC(C)=O.N=O",
      "barrier": 259,
      "reaction_energy": 148,
      "error": 9
    },
    {
      "product": "C/N=N\\O.C=CC(C)=O",
      "barrier": 286,
      "reaction_energy": 98,
      "error": 3
    },
    {
      "product": "C/C(O)=C\\CN(C)N=O",
      "barrier": 287,
      "reaction_energy": 54,
      "error": 3,
      "type": "[1,3] hydrogen shift"
    },
    {
      "product": "CNC/C=C(/C)ON=O",
      "barrier": 297,
      "reaction_energy": 139,
      "error": 3
    }
  ]
}


{
  "reactant": "CN(CC(C)(C)C)N=O",
  "reactions_kj_mol": [
    {
      "product": "CO/N=N/CC(C)(C)C",
      "barrier": 230,
      "reaction_energy": 26,
      "error": 3,
      "type": "[1,3] shift of a group"
    },
    {
      "product": "C=NC.CC(C)(C)N=O",
      "barrier": 342,
      "reaction_energy": 120,
      "error": 3
    }
  ]
}


{
  "reactant": "CCN(C)N=O",
  "reactions_kj_mol": [
    {
      "product": "CCO/N=N/C",
      "barrier": 231,
      "reaction_energy": 24,
      "error": 2,
      "type": "[1,3] shift of a group"
    },
    {
      "product": "CC/N=N/OC",
      "barrier": 233,
      "reaction_energy": 27,
      "error": 2,
      "type": "[1,3] shift of a group"
    },
    {
      "product": "C/C=N/C.N=O",
      "barrier": 247,
      "reaction_energy": 128,
      "error": 9
    },
    {
      "product": "C/N=N/O.C=C",
      "barrier": 254,
      "reaction_energy": 105,
      "error": 2,
      "type": "loss of ethylene"
    },
    {
      "product": "C/N=N\\O.C=C",
      "barrier": 290,
      "reaction_energy": 104,
      "error": 2,
      "type": "loss of ethylene"
    }
  ]
}


{
  "reactant": "CN(CCCO)N=O",
  "reactions_kj_mol": [
    {
      "product": "CNCCCON=O",
      "barrier": 207,
      "reaction_energy": 69,
      "error": 2
    },
    {
      "product": "C=NCCCO.N=O",
      "barrier": 245,
      "reaction_energy": 138,
      "error": 9
    },
    {
      "product": "C/N=C\\CCO.N=O",
      "barrier": 263,
      "reaction_energy": 148,
      "error": 9
    },
    {
      "product": "C=CCN(C)N=O.O",
      "barrier": 310,
      "reaction_energy": 55,
      "error": 2,
      "type": "loss of water"
    }
  ]
}


{
  "reactant": "CN(CS(C)(=O)=O)N=O",
  "reactions_kj_mol": [
    {
      "product": "C=NC.CS(=O)(=O)N=O",
      "barrier": 255,
      "reaction_energy": 149,
      "error": 3
    },
    {
      "product": "CN(C=S(C)(=O)O)N=O",
      "barrier": 258,
      "reaction_energy": 198,
      "error": 3,
      "type": "[1,3] hydrogen shift"
    },
    {
      "product": "C=S(=O)(O)CN(C)N=O",
      "barrier": 272,
      "reaction_energy": 185,
      "error": 3,
      "type": "[1,3] hydrogen shift"
    }
  ]
}


{
  "reactant": "CN(CCO)N=O",
  "reactions_kj_mol": [
    {
      "product": "CN1CCON1O",
      "barrier": 205,
      "reaction_energy": 140,
      "error": 2
    },
    {
      "product": "C=O.[CH2-]/[N+](C)=N\\O",
      "barrier": 227,
      "reaction_energy": 194,
      "error": 2,
      "type": "loss of formaldehyde"
    },
    {
      "product": "CO/N=N/CCO",
      "barrier": 240,
      "reaction_energy": 27,
      "error": 2,
      "type": "[1,3] shift of a group"
    },
    {
      "product": "C/N=C/CO.N=O",
      "barrier": 246,
      "reaction_energy": 122,
      "error": 9
    },
    {
      "product": "C/N=C\\CO.N=O",
      "barrier": 263,
      "reaction_energy": 153,
      "error": 9
    },
    {
      "product": "C=NCCO.N=O",
      "barrier": 265,
      "reaction_energy": 139,
      "error": 9
    },
    {
      "product": "C/N=N/O.C=CO",
      "barrier": 275,
      "reaction_energy": 78,
      "error": 2
    },
    {
      "product": "C=CN(C)N=O.O",
      "barrier": 302,
      "reaction_energy": 37,
      "error": 2,
      "type": "loss of water"
    }
  ]
}